Isomers by computed energy, kcal/mol (electronic energies, gas phase; best shapes found; ±0.5 kcal/mol)

isomer,energy
C=C1COCN1C,0.0
CN=C=CCOC,21.1
CN1[C]CCOC1,30.4
C#CN(C)COC,36.8

isomer,energy
B/C=C1/SC1C,0.0
BC#CC(C)S,9.3
BC(S)=C=CC,10.6

isomer,energy
CB(C)CC=O,0.0
CB(C)/C=C/O,1.4
CB1[C@@H](C)[C@H]1O,39.5

isomer,energy
CC1=NCC(C)C/C1=N/O,0.0
CC1=NC[C@@H](C)C[C@H]1N=O,16.2
C=C1NC[C@@H](C)C[C@H]1N=O,21.8
C=C=NCC(C)C/C=N/O,30.4
C=N[C@@H](C)[C@@H](/C=C/C)N=O,41.6
C=CC[C@@H](N=O)[C@H](C)N=C,44.0

isomer,energy
C=NNC/N=C\N,0.0
C=NCN/N=C\N,2.9
C=NCN/N=C/N,6.2
NC1N2CNN1C2,24.7

isomer,energy
CC/C(S)=C(/F)C(=O)CO,0.0
CCC(S)/C(F)=C(/O)C=O,1.9
CC/C(S)=C(/F)C(O)C=O,7.4
C=C(S)/C(F)=C(/O)C(C)O,13.6
CC/C(S)=C(F)\C(O)=C/O,13.8